Calculated barriers (gas phase, electronic energies; closed-shell steps only; from a machine-learned potential, ±0.03 eV)

C=CCOC/C=[CH:1]\[N+](=O)[O-:2]>>C=CCOCC=[C:1]=[N+]([O-])[OH:2]
broken C1–H3; formed O2–H3
Ea = 2.89 eV